Calculated reaction energies (gas phase, electronic energies; relative to separate molecules; products apart, ions in contact; closed-shell steps only)

From C=CN(C/C=C/C)CCCC

| product | reaction energy (kcal/mol) |
|---|---|
| C=C/N=C/CCC.C=CCC | 13 ± 1 |
| C/C=N\C/C=C/C.C=CCC | 18 ± 1 |
| C/C=C/CN1CCC(CC)C1 | -14 ± 1 |

From FC(Cl)=C=NC1(F)CSNO1

| product | reaction energy (kcal/mol) |
|---|---|
| C=S=N.O=C(F)N=C=C(F)Cl | 2 ± 1 |
| FC1=CSNO1.N#CC(F)Cl | 2 ± 1 |
| F/C(Cl)=C(F)/N=C1\CSNO1 | -15 ± 1 |

From C=C(C)O[SiH3].CN1CNPC1

| product | reaction energy (kcal/mol) |
|---|---|
| CC(CP1CN(C)CN1)O[SiH3] | -26 ± 1 |
| C=C(C)O[SiH2]NCN(C)CP | -22 ± 1 |
| CC(CN1CN(C)CP1)O[SiH3] | -14 ± 1 |

From CCC(C)C(=S)PC

| product | reaction energy (kcal/mol) |
|---|---|
| CCC(C)/C(S)=P\C | 3 ± 1 |
| C=CCC.CPC=S | 30 ± 1 |
| C=P.CCC(C)C=S | 35 ± 1 |

From CCCCN(O)[SiH3]

| product | reaction energy (kcal/mol) |
|---|---|
| CCCCN[SiH2]O | -81 ± 1 |
| CCC/C=N/[SiH3].O | -28 ± 1 |
| CCC/C=N\[SiH3].O | -25 ± 1 |
| CCCCN=[SiH2].O | -4 ± 1 |
| C=CCC.ON[SiH3] | 21 ± 1 |

From C=CC(=C=O)C(C)(F)C=C

| product | reaction energy (kcal/mol) |
|---|---|
| C=CC(=C)C(=C=O)C=C.F | 11 ± 1 |
| C=CC#COC/C=C(\C)F | 37 ± 1 |
| C=CC(=C)F.CC=C=C=O | 36 ± 1 |

From C=C1N[SiH2]N=C1Br

| product | reaction energy (kcal/mol) |
|---|---|
| Cc1[nH][siH]nc1Br | 15 ± 1 |
| BrCC1=C=N[SiH2]N1 | 60 ± 2 |
| CC1=N[SiH2]N=C1Br | 3 ± 1 |
| [CH-]=C1[NH2+][SiH2]N=C1Br | 71 ± 1 |
| C=C1[N-][SiH2][NH+]=C1Br | 32 ± 1 |

From C=CC(C)(C)C(O)CF

| product | reaction energy (kcal/mol) |
|---|---|
| CC=C(C)C.O/C=C\F | 22 ± 1 |
| C[C@@H]1O[C@@H](CF)C1(C)C | 5 ± 1 |
| CC1(C)CC[C@@H](F)[C@H]1O | -19 ± 1 |
| C=CC(C)(C)/C=C/F.O | 15 ± 1 |
| C=CC(C)(C)/C=C\F.O | 16 ± 1 |
| C=CC(C)(C)C=O.CF | 16 ± 1 |
| C=CC(C)C.O=CCF | 19 ± 1 |

From C#CCB(C)CC(=C)C

| product | reaction energy (kcal/mol) |
|---|---|
| CB1CC#CCC(C)C1 | 1 ± 1 |

From F/C=C1/CC=N1.OCN(O)S

| product | reaction energy (kcal/mol) |
|---|---|
| F/C=C1/CC[N-]1.OC[N+](O)=S | 13 ± 2 |
| OCN(O)SC1CC(CF)=N1 | -27 ± 1 |
| OCN(S)OC1CC(CF)=N1 | -25 ± 1 |
| OCN(S)O[C@@H](F)[C@H]1CC=N1 | -27 ± 1 |

From C=NC1=NCCN(CC)C1=N

| product | reaction energy (kcal/mol) |
|---|---|
| [CH]/N=C1\NCCN(CC)C1=N | 36 ± 1 |
| C=C.C=NC1=NCCN=C1N | 22 ± 1 |
| CCN(C#N)CCN=C=NC | 13 ± 1 |
| C=NC1=C([NH-])[NH+](CC)CC=N1 | 39 ± 1 |

From C=C(O)SC=O.O=C(O)CS

| product | reaction energy (kcal/mol) |
|---|---|
| O=CSC(=O)CC(O)(O)CS | -18 ± 1 |
| CC(=O)SC=O.O=C(O)CS | -15 ± 1 |
| C=C(O)SC(O)SCC(=O)O | -9 ± 1 |
| C=C(O)S.O=COC(=O)CS | 10 ± 1 |
| O=CSC(=O)COC(O)CS | -3 ± 1 |